Computed reactions, easiest found (electronic energies, gas phase; reactants and products apart; closed-shell steps only; machine-learned potential)

C[C@@H]1CC[C@@H](N)C1

| product | reaction energy (eV) | barrier (eV) |
|---|---|---|
| CC1CC=CC1.N | 0.60 ± 0.02 | 3.10 ± 0.02 |
| CC1C=CCC1.N | 0.60 ± 0.02 | 3.10 ± 0.02 |
| CC(C)CCC=N | 0.44 ± 0.02 | 4.28 ± 0.02 |
| CC1CCC(=N)C1.[H][H] | 1.12 ± 0.02 | 4.49 ± 0.02 |
| C[C@@H]1CCC[C@H]1N | 0.00 ± 0.02 | 4.89 ± 0.02 |

* * *

CC1(C)CC=C(F)OC1(C)O

| product | reaction energy (eV) | barrier (eV) |
|---|---|---|
| CC(=O)C(C)(C)CCC(=O)F | -0.67 ± 0.03 | 1.17 ± 0.03 |
| CC(=O)C(C)(C)C/C=C(\O)F | 0.11 ± 0.03 | 1.98 ± 0.03 |
| C=C(O)C(C)(C)C/C=C(\O)F | 0.85 ± 0.03 | 2.17 ± 0.03 |
| CC1(C)C[C@@H](C(=O)F)[C@]1(C)O | -0.07 ± 0.03 | 2.48 ± 0.09 |
| C=C1OC(F)=CCC1(C)C.O | 0.95 ± 0.03 | 3.37 ± 0.03 |
| C.CC1(C)CC=C(F)OC1=O | 0.24 ± 0.03 | 3.72 ± 0.03 |

* * *

C[C@@H]1CC[C@](Br)(ON)C1(C)C

| product | reaction energy (eV) | barrier (eV) |
|---|---|---|
| CC1CC=C(Br)C1(C)C.NO | 0.81 ± 0.03 | 2.94 ± 0.04 |
| C=C(C)[C@H](C)CC[C@H](Br)ON | 0.75 ± 0.03 | 4.63 ± 0.03 |

* * *

C=CC(/C=C/O)(/C=C/F)CC

| product | reaction energy (eV) | barrier (eV) |
|---|---|---|
| C=C[C@]1(CC)[C@H](C=O)[C@@H]1CF | -0.25 ± 0.03 | 2.62 ± 0.03 |
| C=C[C@@]1(CC)[C@H](C=O)[C@H]1CF | -0.26 ± 0.03 | 2.77 ± 0.03 |

* * *

C=C(CS)N(O)/C=C\C

| product | reaction energy (eV) | barrier (eV) |
|---|---|---|
| C=C1CSC(C)CN1O | -0.95 ± 0.03 | 2.59 ± 0.09 |
| C#CCS.CC/C=N/O | 1.01 ± 0.03 | 2.81 ± 0.03 |

* * *

[BH3-][N+]#CC/C=N/C

| product | reaction energy (eV) | barrier (eV) |
|---|---|---|
| [C-]#[N+][BH2-][NH+](C)C=C | -0.92 ± 0.02 | 1.70 ± 0.02 |
| [BH3-][N+]#C/C=C/NC | -0.29 ± 0.02 | 2.33 ± 0.02 |
| [BH3-]N[C]CC=[N+]=C | 2.87 ± 0.03 | 3.07 ± 0.03 |
| B[N+]#[C-].C/C=N/C | 0.33 ± 0.02 | 4.14 ± 0.02 |

* * *

C=C=C=NSS.C[C@@H]1C=C[C@H]1Br

| product | reaction energy (eV) | barrier (eV) |
|---|---|---|
| C=C=C1[N-][S+](S)C2C(C)C(Br)C12 | -1.14 ± 0.04 | 0.73 ± 0.04 |
| C#C/C(=N\SS)[C@@H]1C[C@@H](Br)[C@@H]1C | -1.83 ± 0.04 | 0.94 ± 0.04 |
| CC(=C=NSS)[C@@H]1C=C(Br)[C@@H]1C | -1.75 ± 0.04 | 1.39 ± 0.04 |

* * *

C=N[C@@H]1[C@@H](C)[C@@]1(C)ON(C)S

| product | reaction energy (eV) | barrier (eV) |
|---|---|---|
| C=N[C@H]([C@@H](C)C(C)=O)N(C)S | -2.16 ± 0.03 | 1.22 ± 0.09 |
| C=N[C@H]1C(=C)[C@@H]1C.CN(O)S | 1.48 ± 0.03 | 3.55 ± 0.03 |

* * *

CC[C@@H](Br)[C@@H](C)CC

| product | reaction energy (eV) | barrier (eV) |
|---|---|---|
| Br.C/C=C/C(C)CC | 0.92 ± 0.03 | 2.20 ± 0.03 |
| Br.CC/C=C(\C)CC | 0.90 ± 0.03 | 2.31 ± 0.03 |
| CCCC(C)(Br)CC | -0.07 ± 0.02 | 2.47 ± 0.02 |

* * *

COC#CO.OC1(Br)C=CO1

| product | reaction energy (eV) | barrier (eV) |
|---|---|---|
| COC(=C=O)[C@@H]1C[C@](O)(Br)O1 | -3.15 ± 0.04 | 0.35 ± 0.03 |
| Br.COC(=C=O)C1C=C(O)O1 | -1.95 ± 0.04 | 0.74 ± 0.03 |

* * *

CC1=C2CC12.CON=C=NO

| product | reaction energy (eV) | barrier (eV) |
|---|---|---|
| CO/N=C1/N(O)C12CC=C2C | -2.51 ± 0.03 | 0.05 ± 0.03 |
| CON(C#[N+][O-])C1CC=C1C | -2.61 ± 0.03 | 0.05 ± 0.03 |

* * *

OCN=C=C=S.S=C1C=CCO1

| product | reaction energy (eV) | barrier (eV) |
|---|---|---|
| OC/N=C1/C(=S)[C@@H]2COC(=S)[C@H]12 | -1.95 ± 0.09 | 0.41 ± 0.09 |
| O/C=N\C#CSC1C=C(S)OC1 | -1.05 ± 0.09 | 0.72 ± 0.09 |
| S=C=C=NCOC1(S)C=CCO1 | -0.07 ± 0.09 | 1.47 ± 0.09 |